Calculated reactions, lowest barriers found (electronic energies, gas phase; reactants and products apart; from a machine-learned potential)

{"reactant": "C=CCC(N)(CC)OCC", "reactions_kcal_mol": [{"product": "C=CC.CCOC(=N)CC", "barrier": 49.5, "reaction_energy": 6.3, "error": 0.7, "type": "loss of propene"}, {"product": "C=C/C=C(\\CC)OCC.N", "barrier": 72.3, "reaction_energy": 10.5, "error": 0.7, "type": "loss of ammonia"}, {"product": "C=CCC(=N)OCC.CC", "barrier": 96.2, "reaction_energy": 6.2, "error": 0.7, "type": "loss of ethane"}, {"product": "C=C(CC)CC(N)(O)CC", "barrier": 111.2, "reaction_energy": -11.8, "error": 0.7}]}

{"reactant": "CS(=O)(=O)N(Br)C(=O)O", "reactions_kcal_mol": [{"product": "CS(=O)(O)=NBr.O=C=O", "barrier": 20.1, "reaction_energy": 12.8, "error": 0.6, "type": "loss of carbon dioxide"}, {"product": "CS(=O)(=NBr)OC(=O)O", "barrier": 48.7, "reaction_energy": 24.4, "error": 0.6, "type": "[1,3] shift of a group"}, {"product": "C=S(=O)(O)N(Br)C(=O)O", "barrier": 70.1, "reaction_energy": 41.9, "error": 0.6, "type": "[1,3] hydrogen shift"}]}

{"reactant": "CC(O)(CO)N=O", "reactions_kcal_mol": [{"product": "C/C(O)=N/O.C=O", "barrier": 26.2, "reaction_energy": -0.9, "error": 0.5, "type": "loss of formaldehyde"}, {"product": "C/C(O)=[NH+]/[O-].C=O", "barrier": 47.6, "reaction_energy": 9.9, "error": 0.5, "type": "loss of formaldehyde"}, {"product": "CC1(O)CON1O", "barrier": 65.9, "reaction_energy": 29.0, "error": 0.5}, {"product": "OCC1(O)CN1O", "barrier": 70.3, "reaction_energy": 13.8, "error": 2.1}]}

{"reactant": "N#CC1=CNS1.NC(=O)P1CC1", "reactions_kcal_mol": [{"product": "N=C(OC(=N)P1CC1)C1=CNS1", "barrier": 28.4, "reaction_energy": 8.4, "error": 0.8, "type": "addition"}, {"product": "N=C=C1SNC1NC(=O)P1CC1", "barrier": 64.7, "reaction_energy": 11.0, "error": 1.0, "type": "addition"}]}

{"reactant": "C#C[C@@H]([C@@H](O)CC)[C@@](C)(N)[SiH3]", "reactions_kcal_mol": [{"product": "C=C=CC(C)(N)[SiH3].CCC=O", "barrier": 51.0, "reaction_energy": 13.1, "error": 0.8}, {"product": "C#C[C@H](C(=C)[SiH3])[C@@H](O)CC.N", "barrier": 75.3, "reaction_energy": 13.4, "error": 0.8, "type": "loss of ammonia"}, {"product": "C#C[C@@H](C=O)[C@@](C)(N)[SiH3].CC", "barrier": 94.2, "reaction_energy": 16.2, "error": 0.8, "type": "loss of ethane"}]}

{"reactant": "CC#CC(Cl)(NC)OC", "reactions_kcal_mol": [{"product": "CC#C/C(=N\\C)OC.Cl", "barrier": 10.6, "reaction_energy": 4.3, "error": 0.6, "type": "loss of hydrogen chloride"}, {"product": "C=C=C=C(NC)OC.Cl", "barrier": 29.5, "reaction_energy": 21.4, "error": 0.6, "type": "loss of hydrogen chloride"}, {"product": "C=O.CC=C=C(Cl)NC", "barrier": 49.9, "reaction_energy": 17.0, "error": 0.7, "type": "loss of formaldehyde"}, {"product": "CNC1=C(Cl)C(C)CO1", "barrier": 65.4, "reaction_energy": -31.1, "error": 0.7}, {"product": "COC1=C(Cl)C(C)CN1", "barrier": 66.4, "reaction_energy": -26.8, "error": 0.6}, {"product": "CNC(Cl)=C=C(C)OC", "barrier": 68.0, "reaction_energy": 1.4, "error": 0.6, "type": "[1,3] shift of a group"}]}

{"reactant": "C/C=N/COO.FC1=CCNC1", "reactions_kcal_mol": [{"product": "C[C@@H](/N=C/OO)[C@@]1(F)CCNC1", "barrier": 31.4, "reaction_energy": -37.9, "error": 0.8, "type": "addition"}, {"product": "C[C@@H](NCOO)[C@H]1CNC=C1F", "barrier": 36.0, "reaction_energy": -20.2, "error": 0.8, "type": "addition"}, {"product": "CCN(COO)C1(F)C=CNC1", "barrier": 39.8, "reaction_energy": -27.6, "error": 0.8, "type": "addition"}]}

{"reactant": "Cl/C(Br)=C1/C=CC1Br", "reactions_kcal_mol": [{"product": "ClC(Br)=C=C/C=C/Br", "barrier": 38.4, "reaction_energy": 7.5, "error": 0.6, "type": "ring opening"}, {"product": "ClC(Br)(Br)C1=CC=C1", "barrier": 57.7, "reaction_energy": 40.8, "error": 2.1, "type": "[1,5] shift of a group"}, {"product": "ClC(Br)C1=CC=C1Br", "barrier": 88.4, "reaction_energy": 34.4, "error": 0.6, "type": "[1,5] hydrogen shift"}, {"product": "ClC1=C(Br)C=CC1Br", "barrier": 102.0, "reaction_energy": -27.2, "error": 0.6}]}